Calculated relative energies of isomers, kcal/mol (gas phase, electronic energies; best shapes found)

O=C1C=CSCN1CO  0.0
O=C1CC2OCN1CS2  13.1 ± 0.6
OC12C=CSCN1CO2  27.4 ± 0.6
O=C/C=C\S/C=N/CO  31.2 ± 0.7

---

CC(=N)C1OCC(=O)O1  0.0
CC(=N)COC(=O)C=O  7.4 ± 0.6
CC1=COC(=O)CON1  46.9 ± 0.6
C/C(C=O)=N/OCC=O  51.4 ± 0.6
C/C(C=O)=[NH+]/C(=O)C[O-]  62.7 ± 0.6
Cc1coc(O)co[nH]1  67.8 ± 0.6

---

COC(=O)O/N=C/CCl  0.0
COC(=O)/C(CCl)=N\O  1.5 ± 0.7
COC(=O)C(CCl)N=O  15.9 ± 0.7
COC1(O)ON=C1CCl  28.2 ± 0.7

---

COC(=O)/C(C)=N\O  0.0
COC(=O)C(C)N=O  17.0 ± 0.6
CO/C(O)=C(\C)N=O  24.3 ± 0.6
COC1(O)ON=C1C  27.1 ± 0.6

---

COP(=O)([O-])OB(O)O  0.0
O=P([O-])(O)OCB(O)O  30.1 ± 0.6
O=[B-](O)COP(=O)(O)O  36.2 ± 0.6

---

CBC#N  0.0
BN=C=C  15.0 ± 0.3
BCC#N  16.8 ± 0.3
BC=C=N  28.4 ± 0.3
C1[BH-]2[NH+]=C12  47.0 ± 0.3

---

O=CCC(N=O)Oc1ccccc1  0.0
O=CC/C=N/OC1C=CC=CC1=O  6.2 ± 0.9
O=N[C@@H]1C=CO[C@H]2C=CC=C[C@@H]2O1  34.4 ± 0.9
O=CCC(N=O)OC1=CC=C=CC1  76.9 ± 0.9

---

CCC1(Cl)CCCO1  0.0
C[C@@H]1OCCC[C@H]1Cl  0.8 ± 0.6
C/C=C(\Cl)CCCO  16.1 ± 0.6
CC[C@@]1(Cl)CC[C@H]1O  16.3 ± 0.6

---

CN[C@]1(C)[C@@H](N)CO[C@@H]1[SiH3]  0.0
C=C(N)[C@@](C)(NC)[C@H](O)[SiH3]  4.6 ± 0.7
CN[C@](C)(C(C)=[NH2+])[C@H](O)[SiH2-]  44.9 ± 0.7

---

C=C(CC)CN(C)N  0.0
C=C(CC)C[NH+]([CH2-])N  58.8 ± 0.6
C=C([CH-]N(C)[NH3+])CC  73.2 ± 0.6